Computed reactions and barriers (gas phase, no zero-point energy; relative to separate molecules; closed-shell steps only)

N#Cc1nccc[c:1]1-c1ccnc[cH:2]1>>N#CC1=[N+]=CC=C[CH:1]1C1=[C:2]=C[N-]C=C1
broken C2-H3; formed C1-H3
barrier 106 ± 2 kcal/mol, energy change 93 ± 2 kcal/mol

C1=[CH:3]C[CH:4]=C1.FC(F)[C:2]1=[CH:1]CC1>>FC(F)[C@:2]12CC[C@H:1]1[C@H:3]1C=C[C@@H:4]2C1
formed C1-C3, C2-C4
barrier 16 ± 1 kcal/mol, energy change -34 ± 1 kcal/mol

C1=[CH:3]C[CH:4]=C1.FC(F)[C:2]1=[CH:1]CC1>>FC(F)[C@@:2]12CC[C@@H:1]1[C@H:3]1C=C[C@@H:4]2C1
formed C1-C3, C2-C4
barrier 16 ± 1 kcal/mol, energy change -36 ± 1 kcal/mol

C1=[CH:2]C[CH:3]=C1.FC(F)C1=C[CH2:1]C1>>FC(F)C1=C[C@@H:1]([C@H:2]2C=C[CH2:3]C2)C1
broken C1-H4; formed C1-C2, H4-C3
barrier 54 ± 2 kcal/mol, energy change -21 ± 1 kcal/mol

C1=[CH:2]C[CH:3]=C1.F[CH:1](F)C1=CCC1>>F[C:1](F)(C1=CCC1)[CH:3]1C=C[CH2:2]C1
broken C1-H4; formed C1-C3, H4-C2
barrier 57 ± 1 kcal/mol, energy change -24 ± 1 kcal/mol